Reactions found by calculation (gas phase, electronic energies; products apart; from a machine-learned potential, ±0.6 kcal/mol)

CC1(OO)C[NH:1][N:2]1[Cl:3] → CC1(OO)C[N:1]=[N:2]1.[ClH:3] (loss of hydrogen chloride): broken N1–H4, N2–Cl3; formed Cl3–H4; activation energy 16.8 kcal/mol, energy change -8.5 kcal/mol

O[O:3][C:2]1([CH3:1])CNN1Cl → ClN1NC[C:2]1=[CH2:1].O[OH:3] (fragmentation): broken C1–H4, C2–O3; formed O3–H4; activation energy 70.4 kcal/mol, energy change 29.1 kcal/mol